Ring opening: 6 computed examples (gas phase, electronic energies; from a machine-learned potential)

barrier, reaction energy in kcal/mol
NSC1=C(C=O)C1N>>N/C=C(/[C]SN)C=O  10.8 ± 0.6  -11.5 ± 0.6
O=C(Cl)/N=C(\F)N1C=NC1>>C=N/C=N/C(F)=N/C(=O)Cl  24.5 ± 0.7  -8.6 ± 0.7
CCC[C@]1(F)C(CC)=C[C@@H]1F>>CCC/C(F)=C(\C=C\F)CC  30.8 ± 0.8  -3.2 ± 0.8
O=CC1=C2COC2C=N1>>C=C1C(C=O)=[N+]=CC1[O-]  31.0 ± 2.1  +21.3 ± 2.1
FC1=C(S)CC1>>C=C(F)C(=C)S  35.4 ± 0.4  -7.4 ± 0.4
C[C@H]1N=C(Cl)[C@]12C[C@@H]2F>>C/C=N/C(Cl)=C1/CC1F  36.9 ± 0.6  +5.7 ± 0.6